Computed reactions, easiest found (electronic energies, gas phase; closed-shell steps only; ±3 kJ/mol)

# O=[N+]([O-])c1ccc(CCl)cc1

| product | barrier (kJ/mol) | reaction energy (kJ/mol) |
|---|---|---|
| O=NOc1ccc(CCl)cc1 | 270 | 6 |
| [O-][N+]1=C2C=CC(CCl)=CC2O1 | 273 | 232 |
| O=[N+]1C2=CC=C(CCl)[C@@H]([O-])[C@H]21 | 593 | 534 |